Computed reactions, easiest found (electronic energies, gas phase; reactants and products apart; closed-shell steps only; machine-learned potential, ±0.6 kcal/mol)

**CC(=O)S[C@@H]1N2C[C@@]12O**

| product | reaction energy (kcal/mol) | barrier (kcal/mol) |
|---|---|---|
| CC(=O)SC1NCC1=O | -32.1 | 43.2 |
| CC(=O)SCN1CC1=O | -19.0 | 79.4 |

---

**ClCOBr.O=C1N=CCO1**

| product | reaction energy (kcal/mol) | barrier (kcal/mol) |
|---|---|---|
| O=C1OCC(Cl)N1COBr | -28.2 | 39.9 |

---

**C=CC(C)(C(=C)C)C(C)=N**

| product | reaction energy (kcal/mol) | barrier (kcal/mol) |
|---|---|---|
| C=C(C)/C(C)=C/C.CC#N | -1.9 | 38.7 |
| C=CC(C)(C(=C)C)C(=C)N | 3.6 | 68.8 |
| C/C=C(\C)C(C)=N.C=C=C | 30.3 | 70.0 |
| C#C.CC(=N)C(C)=C(C)C | 35.8 | 70.2 |
| C=CC1(C)C(C)=NC1(C)C | 0.8 | 82.9 |

---

**C[C@@H]1SNC[C@@]1(C)C#N**

| product | reaction energy (kcal/mol) | barrier (kcal/mol) |
|---|---|---|
| C=CC(C)(C#N)CNS | 20.9 | 68.8 |
| C[C@@H]1[C@H](C#N)NS[C@H]1C | 1.4 | 90.8 |
| C[C@@H]1SN2C[C@@]1(C)C2=N | 28.3 | 91.1 |

---

**C/C=C(/N)SCN**

| product | reaction energy (kcal/mol) | barrier (kcal/mol) |
|---|---|---|
| C=N.CCC(N)=S | 7.1 | 30.5 |
| C/C=C(\[S-])[NH2+]CN | 18.6 | 46.9 |
| CCC(=N)SCN | -5.3 | 63.0 |

---

**N=C(Br)C(=S)C1C=N1**

| product | reaction energy (kcal/mol) | barrier (kcal/mol) |
|---|---|---|
| [C-]#[N+]CC(=S)C(=N)Br | -12.2 | 46.3 |
| N=C(Br)/C(S)=C1C=N/1 | 8.6 | 67.5 |

---

**CO[C]Cc1ccccc1**

| product | reaction energy (kcal/mol) | barrier (kcal/mol) |
|---|---|---|
| CO/C=C\c1ccccc1 | -51.7 | 25.0 |
| c1ccc(CC2CO2)cc1 | -46.4 | 31.0 |
| CO[C]CC1=C=CC=CC1 | 67.8 | 108.5 |

---

**CC#CC1(N)CC1**

| product | reaction energy (kcal/mol) | barrier (kcal/mol) |
|---|---|---|
| C=C=C=C(N)CC | -1.9 | 69.5 |
| CC#CC1([NH3+])[CH-]C1 | 70.7 | 72.8 |
| C/C=C1/NC12CC2 | 18.9 | 96.1 |